Computed reactions, easiest found (electronic energies, gas phase; reactants and products apart)

From C#[N+][O-].COC(=O)/C=C/Cl
* COC(=O)[C@@H]1C=NO[C@H]1Cl, activation energy 12.6 ± 0.7 kcal/mol   energy change -44.5 ± 0.7 kcal/mol  ([3+2] cycloaddition)
* C=NO/C(=C\Cl)C(=O)OC, activation energy 47.6 ± 0.8 kcal/mol   energy change -19.2 ± 0.7 kcal/mol  (addition)

From C#[N+][O-].COC(=O)/C=C\CN
* COC(=O)[C@@H]1C=NO[C@@H]1CN, activation energy 13.1 ± 0.8 kcal/mol   energy change -46.2 ± 0.8 kcal/mol  ([3+2] cycloaddition)
* COC1(/C=C\CN)OC=NO1, activation energy 22.7 ± 0.8 kcal/mol   energy change -21.6 ± 0.8 kcal/mol  ([3+2] cycloaddition)

From C#[N+][O-].COC(=O)/C=C/c1ccc(Cl)cc1
* COC(=O)[C@@H]1C=NO[C@H]1c1ccc(Cl)cc1, activation energy 11.2 ± 1.1 kcal/mol   energy change -40.0 ± 1.1 kcal/mol  ([3+2] cycloaddition)
* CO/C=N\OC(C=C=O)c1ccc(Cl)cc1, activation energy 47.2 ± 1.1 kcal/mol   energy change 0.9 ± 1.1 kcal/mol

From C#[N+][O-].COC(=O)/C=C/c1cccs1
* COC(=O)[C@@H]1ON=C[C@H]1c1cccs1, activation energy 12.3 ± 1.0 kcal/mol   energy change -36.9 ± 1.0 kcal/mol  ([3+2] cycloaddition)
* COC(=O)/C=C/C1=C[C@@H]2ON=C[C@@H]2S1, activation energy 17.3 ± 1.0 kcal/mol   energy change -26.7 ± 1.0 kcal/mol  ([3+2] cycloaddition)
* COC(=O)/C=C/[C@@]12C=NO[C@@H]1C=CS2, activation energy 21.2 ± 1.0 kcal/mol   energy change -21.1 ± 1.0 kcal/mol  ([3+2] cycloaddition)
* COC(=O)/C=C/C1=CC(/C=N\[O-])C=[S+]1, activation energy 23.8 ± 1.0 kcal/mol   energy change 20.3 ± 2.2 kcal/mol  (addition)

From C#[N+][O-].COC(=O)/C=C/P(C)C
* COC(=O)[C@@H]1C=NO[C@H]1P(C)C, activation energy 10.1 ± 0.8 kcal/mol   energy change -43.0 ± 0.9 kcal/mol  ([3+2] cycloaddition)
* C#N.COC(=O)/C=C/P(C)(C)=O, activation energy 39.4 ± 0.9 kcal/mol   energy change -83.6 ± 0.8 kcal/mol  (substitution at oxygen)

From C#[N+][O-].CC#C/C=C/C(=O)OC
* CC#C[C@@H]1ON=C[C@H]1C(=O)OC, activation energy 11.9 ± 0.8 kcal/mol   energy change -37.8 ± 0.9 kcal/mol  ([3+2] cycloaddition)
* CC#CC(C#[N+][O-])/C=C(\O)OC, activation energy 31.3 ± 0.9 kcal/mol   energy change 5.3 ± 0.8 kcal/mol  (addition)